Calculated reactions, lowest barriers found (electronic energies, gas phase; relative to the pair in contact; products in contact; machine-learned potential, ±0.8 kcal/mol)

**C=C[O-].CSC(=O)CC(F)F**

| product | barrier (kcal/mol) | reaction energy (kcal/mol) |
|---|---|---|
| C=CO.CS/C([O-])=C/C(F)F | 3.8 | -9.8 |
| C=COC.O=C([S-])CC(F)F | 19.5 | -14.2 |
| C=COCC(F)F.C[S-].[C-]#[O+] | 52.8 | +18.9 |